Isomers, calculated energies in kJ/mol (gas phase, electronic energies; best shapes found; ±4 kJ/mol)

| isomer | energy |
|---|---|
| COC(CC(=O)O)(OC)C(F)(F)F | 0 |
| COC(CC(F)(F)F)(OC)C(=O)O | 11 |
| COC(C=C(O)O)(OC)C(F)(F)F | 86 |